Lowest calculated barriers found (gas phase, electronic energies; reactants and products apart; closed-shell steps only; machine-learned potential)

reaction, barrier, reaction energy (kJ/mol)
COC12CN1O2>>C=NC(=O)OC,53 ± 2,-357 ± 2
COC12CN1O2>>C=C(N=O)OC,109 ± 9,-91 ± 2
FNC1(F)CS1.N#CNC=O>>N=C=N.O=CN(F)C1(F)CS1,197 ± 3,+27 ± 3
FNC1(F)CS1.N#CNC=O>>N#CN[C@H]1OC[C@](F)(NF)S1,235 ± 3,-55 ± 3
C#C/N=C/SC.C=C(O)C1NN1>>CS[C@H]1N=C=CC[C@]1(O)C1NN1,138 ± 4,-61 ± 4
CCCC(=O)/C=N\C>>C=N/C=C(\O)CCC,146 ± 2,-7 ± 2
CCCC(=O)/C=N\C>>C=NC=C=O.CCC,353 ± 2,+110 ± 2
C=c1ooc(=S)c1=C.F/C=C1/OC1F>>C=C1OOC2=C1C[C@]1(O[C@@H]1F)[C@@H](F)S2,61 ± 4,-218 ± 4
C=c1ooc(=S)c1=C.F/C=C1/OC1F>>C=C1OOC(S)=C1CC1(F)O/C1=C/F,189 ± 4,-85 ± 4
CC(=O)CF.Oc1cnsc1>>C[C@](O)(CF)[C@H]1SN=CC1=O,86 ± 3,-29 ± 3
CC(=O)CF.Oc1cnsc1>>CC(O)(CF)Oc1cnsc1,151 ± 3,-40 ± 3
CC(=O)CF.Oc1cnsc1>>C=C(CF)OC1(O)C=NSC1,192 ± 3,+60 ± 3
CC(=O)CF.Oc1cnsc1>>C[C@H](CF)O[C@H]1SN=CC1=O,231 ± 3,+41 ± 3
C=NCN(C)C.O=C(O)C1=CN1>>CN(C)/C=N\C[C@H]1N[C@@H]1C(=O)O,53 ± 4,-321 ± 4
C=NCN(C)C.O=C(O)C1=CN1>>C=NCN(C)CCC(=N)C(=O)O,87 ± 4,-345 ± 4
CC[C@]1(C)CC[C@@H]1O>>CCC1(C)C=CC1.O,309 ± 1,+75 ± 1
CC[C@]1(C)CC[C@@H]1O>>CCC(C)CCC=O,316 ± 1,-46 ± 1
CC[C@]1(C)CC[C@@H]1O>>CCC(C)(C=O)CC,316 ± 1,-53 ± 1
CC[C@]1(C)CC[C@@H]1O>>C=C(O)C(C)(C)CC,358 ± 8,-34 ± 1
CC[C@]1(C)CC[C@@H]1O>>C=C(CC)C(O)CC,405 ± 1,-14 ± 1